Calculated reaction path (gas phase, no zero-point energy; ±2 kJ/mol)

CC(=C=S)C1=C(C)C1 → CC1=CC/1=C(/C)C=S ([1,5] hydrogen shift)

Reactant (Å):
C 2.061 -0.618 -0.596
C 1.309 0.572 -0.053
C 1.932 1.703 0.235
S 2.672 3.028 0.571
C -0.107 0.473 0.157
C -1.207 -0.223 0.111
C -1.950 -1.462 -0.184
C -1.337 1.179 0.649
H 3.130 -0.427 -0.631
H 1.714 -0.855 -1.602
H 1.881 -1.487 0.038
H -1.294 -2.223 -0.602
H -2.755 -1.266 -0.892
H -2.405 -1.856 0.725
H -1.791 1.951 0.031
H -1.468 1.332 1.718

Transition state (Å), 225 kJ/mol above it:
C 2.299 -0.389 -0.769
C 1.119 0.444 -0.376
C 1.197 1.507 0.524
S 2.184 2.598 1.150
C -0.240 0.136 -0.527
C -1.420 -0.318 -0.066
C -2.241 -1.493 0.287
C -1.171 1.057 0.129
H 3.223 0.105 -0.476
H 2.319 -0.536 -1.848
H 2.266 -1.372 -0.297
H -1.820 -2.400 -0.137
H -3.267 -1.374 -0.058
H -2.267 -1.592 1.373
H -1.644 1.966 -0.215
H -0.154 1.487 0.980

Product (Å), at -25 kJ/mol:
C 1.965 -0.472 -0.079
C 0.994 0.663 0.041
C 1.449 2.010 0.165
S 3.010 2.502 0.189
C -0.344 0.456 0.037
C -1.489 -0.389 -0.037
C -2.023 -1.754 -0.184
C -1.691 0.915 0.101
H 2.622 -0.510 0.790
H 2.607 -0.341 -0.950
H 1.440 -1.422 -0.166
H -1.699 -2.170 -1.137
H -3.108 -1.760 -0.138
H -1.623 -2.393 0.603
H -2.382 1.732 0.193
H 0.658 2.757 0.247

Bond lengths, start to saddle to product (Å; atoms in order): C8-H16 1.09, 1.39, 2.99; C3-H16 3.73, 1.43, 1.09


CP1N=CCC1O → CP/N=C\CC=O

Reactant (Å):
C 0.943 -1.702 -0.847
P -0.655 -0.806 -0.937
N -0.072 0.683 -1.629
C 0.187 1.543 -0.725
C 0.047 1.186 0.734
C -0.750 -0.112 0.795
O -2.096 0.239 1.106
H 0.794 -2.650 -0.331
H 1.282 -1.913 -1.859
H 1.709 -1.122 -0.332
H 0.554 2.528 -1.010
H -0.466 1.962 1.301
H 1.047 1.075 1.161
H -0.348 -0.807 1.538
H -2.674 -0.449 0.765

Transition state (Å), 205 kJ/mol above it:
C 0.719 -1.882 -1.259
P -0.483 -0.739 -0.500
N -0.055 0.717 -1.277
C 0.183 1.624 -0.404
C 0.109 1.323 1.069
C -0.658 0.007 1.214
O -1.998 0.172 1.018
H 0.585 -2.884 -0.859
H 0.554 -1.889 -2.336
H 1.730 -1.531 -1.056
H 0.449 2.621 -0.748
H -0.438 2.108 1.592
H 1.123 1.283 1.479
H -0.345 -0.594 2.072
H -1.970 -0.679 -0.273

Product (Å), at 63 kJ/mol:
C 0.200 -1.799 -2.183
P 0.847 -1.173 -0.593
N 0.689 0.509 -0.899
C 0.476 1.372 0.007
C 0.242 1.090 1.464
C -1.210 0.840 1.806
O -2.107 0.824 1.004
H 0.092 -2.880 -2.114
H -0.758 -1.351 -2.435
H 0.922 -1.572 -2.964
H 0.446 2.418 -0.295
H 0.582 1.924 2.084
H 0.810 0.212 1.789
H -1.407 0.666 2.878
H -0.317 -1.420 0.180

Changing bonds at start, saddle and product (Å; atoms numbered as listed): P2-C6 1.87, 1.88, 3.75; O7-H15 0.96, 1.55, 2.99; P2-H15 2.66, 1.50, 1.42